Loss of hydrogen chloride, calculated reaction energy (electronic energies, gas phase; products apart; closed-shell steps only; machine-learned potential)

reaction energy in kcal/mol
- CN1SCOC1(C)Cl → C=C1OCSN1C.Cl: 20.0 ± 0.6
- CCC/C(C)=C/C(C)(O)Cl → C=C(O)/C=C(\C)CCC.Cl: 16.5 ± 0.7
- CO/C(=N/C=N)C(O)Cl → CO/C(C=O)=N/C=N.Cl: 14.1 ± 0.6
- FC(F)(F)c1ccc(CSCCCl)cc1 → C=CSCc1ccc(C(F)(F)F)cc1.Cl: 19.1 ± 1.1
- O=C(O)CCSCCCl → C=CSCCC(=O)O.Cl: 17.8 ± 0.6
- CC(C)CC(N)Cl → CC(C)/C=C\N.Cl: 20.8 ± 0.5